Computed reactions, easiest found (gas phase, no zero-point energy; relative to separate molecules; products apart, ions in contact; closed-shell steps only; from a machine-learned potential)

Start: C1=N[C@@H]2ON[C@H]12.CC([SiH3])C=O
→ C/C([SiH3])=C/O[C@H]1N[C@@H]2ON[C@H]12: activation energy 25.5 ± 0.8 kcal/mol   reaction energy -13.1 ± 0.8 kcal/mol  (addition)

* * *

Start: C=C(C)C(N)(F)C(=C)O
→ C=C(C)C(=N)C(=C)O.F: activation energy 45.2 ± 0.6 kcal/mol   reaction energy +13.3 ± 0.6 kcal/mol  (loss of hydrogen fluoride)
→ C=C=O.CC(C)=C(N)F: activation energy 47.6 ± 0.6 kcal/mol   reaction energy +19.3 ± 0.6 kcal/mol  (loss of ketene)
→ C=C(C)C(N)(F)C(C)=O: activation energy 64.8 ± 0.6 kcal/mol   reaction energy -7.6 ± 0.6 kcal/mol  ([1,3] hydrogen shift)
→ C=C1CC[C@@H](O)[C@@]1(N)F: activation energy 75.2 ± 2.1 kcal/mol   reaction energy -12.5 ± 0.6 kcal/mol

* * *

Start: F[C+]1C=CC2(C=C1)[C@@H]1CC[C@@H]12
→ FC12C=C[C+](C=C1)[C@@H]1CC[C@@H]12: activation energy 73.0 ± 0.8 kcal/mol   reaction energy +40.2 ± 0.8 kcal/mol

* * *

Start: C=NNC1(Cl)CNP1CN
→ C=NNC1=P(CN)=[NH+]C1.[Cl-]: activation energy 19.8 ± 0.7 kcal/mol   reaction energy +9.3 ± 0.7 kcal/mol  (dissociation)
→ C=N/N=C1/CNP1CN.Cl: activation energy 31.4 ± 0.7 kcal/mol   reaction energy +11.1 ± 0.7 kcal/mol  (loss of hydrogen chloride)
→ C=N/N=C1\C[NH2+]P1CN.[Cl-]: activation energy 51.1 ± 0.7 kcal/mol   reaction energy +1.3 ± 0.7 kcal/mol  (loss of chloride)